Lowest calculated barriers found (gas phase, no zero-point energy; reactants and products apart; closed-shell steps only)

reaction, barrier, reaction energy (kJ/mol)
C=CC1C([SiH3])=C1CC>>CC=C=C([SiH3])/C=C\C  172 ± 3  -58 ± 2
C=CC1C([SiH3])=C1CC>>C/C=C/C(=C=[SiH2])CC  176 ± 2  -3 ± 2
C=CC1C([SiH3])=C1CC>>C=C=C/C(=C/[SiH3])CC  206 ± 9  -46 ± 2
C=CC1C([SiH3])=C1CC>>CC=C=C([SiH3])/C=C/C  210 ± 2  -70 ± 2
C=CC1C([SiH3])=C1CC>>C/C=C1\[C@@H]2[C@@H](C)[C@]12[SiH3]  226 ± 2  10 ± 2
C=C(N)[C@@H](CN)[C@H](N)CS>>C/C(N)=C/C(N)CS.C=N  185 ± 3  85 ± 3
C=C(N)[C@@H](CN)[C@H](N)CS>>C[C@@]1(N)N[C@H](CS)[C@@H]1CN  254 ± 3  20 ± 3
C=C(N)[C@@H](CN)[C@H](N)CS>>C[C@@]1(N)[C@H](S)[C@@H](N)[C@@H]1CN  264 ± 3  8 ± 3
C=C(N)[C@@H](CN)[C@H](N)CS>>C=C(N)C(CN)CN.C=S  323 ± 3  122 ± 3
C=C(N)[C@@H](CN)[C@H](N)CS>>C=C([NH3+])[C-](CN)C(N)CS  329 ± 3  219 ± 3
C=C(N)[C@@H](CN)[C@H](N)CS>>C=C(N)C(C=N)CN.CS  334 ± 9  87 ± 3
C=C(O)c1coc(C)c1>>CC(=O)c1coc(C)c1  230 ± 2  -51 ± 2
C=C(O)c1coc(C)c1>>CC1=CC2=C(O)CC2O1  234 ± 2  162 ± 2
C=C(O)c1coc(C)c1>>CC#C/C(C=O)=C(\C)O  330 ± 2  67 ± 2
C=C(O)c1coc(C)c1>>C#Cc1coc(C)c1.O  354 ± 2  127 ± 2
C=CC(N)(N)C(=C)CCl>>C=CC(=N)C(=C)CCl.N  224 ± 3  39 ± 3
C=CC(N)(N)C(=C)CCl>>NC1(N)CCC/C1=C/Cl  286 ± 9  -86 ± 3
C=CC(N)(N)C(=C)CCl>>C=C(CCl)[C@@]1(N)N[C@H]1C  321 ± 3  21 ± 3
C=CC(N)(N)C(=C)CCl>>C=C1CCC(Cl)C1(N)N  332 ± 3  -96 ± 3
CSC1=C(Br)N1.O=NC1=CCS1>>CSC1=N[C@@]1(Br)[C@]1(N=O)CCS1  26 ± 4  -287 ± 4
CSC1=C(Br)N1.O=NC1=CCS1>>CS[C@@]1([C@@]2(N=O)CCS2)N=C1Br  54 ± 4  -253 ± 4
CSC1=C(Br)N1.O=NC1=CCS1>>O/N=C1/SCC1CSC1=C(Br)N1  136 ± 4  -185 ± 4
CCC#CNN.Cn1cnnc1>>CC=C=C(NN)C1NN=CN1C  172 ± 4  0 ± 4
CCC#CNN.Cn1cnnc1>>CN1CN=NC1CCC#CNN  319 ± 4  48 ± 4
C=CC(C#CO)N=C>>C=N[C@@H]1C(=C=O)[C@H]1C  149 ± 2  -88 ± 2
C=CC(C#CO)N=C>>C#N.C=CC=C=CO  156 ± 2  -47 ± 2
C=CC(C#CO)N=C>>C#N.C/C=C/C#CO  173 ± 3  -20 ± 2
C=CC(C#CO)N=C>>C=CC1C(=C=O)N1C  223 ± 2  -17 ± 2
C=CC(C#CO)N=C>>C=CC1=NCC(O)=C1  231 ± 2  -245 ± 2
C=CC(C#CO)N=C>>C=CC(C=C=O)N=C  259 ± 2  -129 ± 2
C[C@@H]([C@H](N)F)[C@@](C)(N)O>>C[C@@H](C=N)[C@@](C)(N)O.F  124 ± 3  62 ± 3
C[C@@H]([C@H](N)F)[C@@](C)(N)O>>CC(=O)[C@@H](C)[C@H](N)F.N  182 ± 3  37 ± 3
C[C@@H]([C@H](N)F)[C@@](C)(N)O>>CC(=N)[C@@H](C)[C@H](N)F.O  232 ± 3  61 ± 3
C[C@@H]([C@H](N)F)[C@@](C)(N)O>>C/C(N)=C(/C)C(N)F.O  255 ± 3  73 ± 3
C[C@@H]([C@H](N)F)[C@@](C)(N)O>>CC(N)=O.CCC(N)F  328 ± 3  -3 ± 3
C[C@@H]([C@H](N)F)[C@@](C)(N)O>>C.C[C@H](C(N)=O)[C@H](N)F  342 ± 3  -13 ± 3